Loss of ammonia, calculated barrier and reaction energy (gas phase, electronic energies; products apart; closed-shell steps only; from a machine-learned potential, ±0.6 kcal/mol)

barrier, reaction energy in kcal/mol
- NC1(N)CC=CC1F → N.NC1=CC=CC1F: 62.2, 16.2
- NC(=O)C[SiH2]C1CC1 → N.O=C=C[SiH2]C1CC1: 71.6, 29.2
- CC(C)(N)C/C=N\C=O → C=C(C)C/C=N\C=O.N: 72.9, 17.6
- NC(=O)C[SiH2]CO → N.O=C=C[SiH2]CO: 74.9, 32.9
- CCC(N)CON → CC/C=C\ON.N: 78.2, 13.9
- C[Si@@H]1C[C@](N)(O)CCO1 → C[SiH]1C=C(O)CCO1.N: 69.8, 14.6